Substituent effects on [R]COB(O)O, calculated (electronic energies, gas phase; products apart; closed-shell steps only; lowest routes found; machine-learned potential, ±0.5 kcal/mol)

R = methoxycarbonyl: COC(=O)COB(O)O → COC(=O)C=O.OBO

| R | barrier (kcal/mol) | reaction energy (kcal/mol) |
|---|---|---|
| bromo | 79.5 | +46.6 |
| 2-furyl | 72.5 | +44.2 |
| propargyl | 74.6 | +48.7 |
| aminomethyl | 76.2 | +50.4 |
| carboxymethyl | 76.7 | +48.7 |
| oxiranyl | 80.6 | +51.2 |
| methyl | 74.9 | +47.0 |
| H | 82.7 | +55.8 |
| chloro | 77.6 | +45.8 |
| chloromethyl | 76.2 | +50.6 |
| fluoro | 73.5 | +41.3 |
| ethyl | 74.0 | +46.7 |
| dimethylphosphino | 78.8 | +48.4 |
| fluoromethyl | 75.6 | +49.4 |
| mercapto | 72.9 | +42.3 |
| formyl | 78.9 | +51.1 |
| propynyl | 80.7 | +48.7 |
| hydroxy | 64.8 | +35.8 |
| isopropenyl | 72.2 | +43.7 |
| methoxycarbonyl | 84.2 | +54.9 |
| cyclobutyl | 76.7 | +50.4 |
| cyanomethyl | 75.7 | +49.6 |
| trifluoromethoxy | 77.6 | +43.1 |
| methoxy | 68.1 | +33.8 |